Calculated start, saddle point and product (gas phase, no zero-point energy; ±0.7 kcal/mol)

C/C=C(/C=C/O)SC(C)Cl → C=CCl.CCC(=S)/C=C/O

Start (Å)
C -2.0 0.9 -1.9
C -0.6 0.4 -1.7
C 0.2 0.6 -0.7
C 1.5 -0.1 -0.5
C 1.7 -1.4 -0.8
O 2.8 -2.1 -0.7
S -0.1 1.8 0.6
C -0.1 0.9 2.1
C -0.8 -0.4 2.1
Cl 1.6 0.7 2.7
H -2.7 0.1 -2.1
H -2.3 1.5 -1.0
H -2.0 1.6 -2.8
H -0.2 -0.3 -2.5
H 2.4 0.5 -0.2
H 0.9 -2.0 -1.0
H 3.6 -1.5 -0.4
H -0.5 1.6 2.8
H -0.3 -1.1 1.4
H -0.8 -0.9 3.1
H -1.8 -0.3 1.8

Saddle point (Å), 48.1 kcal/mol above the start
C -2.0 0.4 -1.2
C -0.7 -0.1 -0.8
C 0.4 0.7 -0.5
C 1.8 0.2 -0.6
C 2.2 -0.9 -1.4
O 3.4 -1.4 -1.4
S 0.2 2.0 0.4
C -0.4 0.7 2.3
C -1.2 -0.3 1.8
Cl 1.1 0.3 3.0
H -2.8 -0.3 -1.0
H -2.2 1.4 -0.7
H -2.0 0.6 -2.3
H -0.5 -1.1 -1.3
H 2.6 0.7 -0.0
H 1.5 -1.4 -2.0
H 4.0 -0.9 -0.9
H -0.8 1.6 2.7
H -0.9 -0.4 0.5
H -0.9 -1.3 2.1
H -2.3 -0.1 1.8

Product (Å), 14.0 kcal/mol from the start
C -2.3 0.4 -2.2
C -1.0 -0.2 -1.8
C -0.1 0.7 -0.9
C 1.1 0.1 -0.5
C 1.5 -1.2 -0.7
O 2.7 -1.7 -0.2
S -0.5 2.2 -0.5
C 0.9 0.6 2.8
C -0.1 0.2 3.5
Cl 2.5 -0.1 2.9
H -2.9 -0.3 -2.9
H -2.9 0.7 -1.4
H -2.1 1.3 -2.8
H -0.4 -0.5 -2.6
H 1.8 0.8 0.1
H 1.0 -1.9 -1.3
H 3.1 -1.1 0.4
H 0.9 1.5 2.2
H -1.2 -1.1 -1.2
H -0.0 -0.7 4.2
H -1.1 0.7 3.5

Bond lengths, start to saddle to product (Å; atoms in order): S7-C8 1.80, 2.38, 3.94; C9-H19 1.09, 1.39, 5.03; C2-H19 3.42, 1.35, 1.09


C=C1[C@H]2CBC[C@]1(C=S)C2 → C=C1C(=C)[C@H]2C[C@@H]1CBS2

Start (Å)
C 1.0 -0.3 -2.1
C 0.2 -0.2 -1.0
C -0.9 -1.1 -0.4
C -0.4 -1.9 0.8
B 0.5 -0.9 1.7
C 0.7 0.6 1.3
C -0.0 0.9 0.0
C 0.1 2.3 -0.5
S 1.0 3.5 0.1
C -1.5 0.3 0.1
H 1.7 0.5 -2.3
H 1.0 -1.2 -2.7
H -1.5 -1.7 -1.1
H -1.2 -2.3 1.4
H 0.2 -2.7 0.5
H 1.0 -1.4 2.7
H 0.3 1.2 2.1
H 1.7 0.8 1.2
H -0.5 2.4 -1.4
H -2.1 0.7 -0.7
H -2.0 0.3 1.0

Saddle point (Å), 44.2 kcal/mol above the start
C 1.1 -0.7 -2.1
C 0.4 -0.3 -1.1
C -0.9 -0.8 -0.4
C -0.5 -1.5 0.8
B 0.5 -0.7 1.7
C 1.3 0.5 1.1
C 0.6 0.9 -0.2
C -0.4 1.9 -0.3
S -0.7 3.1 0.9
C -1.5 0.6 -0.0
H 2.0 -0.2 -2.4
H 0.8 -1.5 -2.7
H -1.5 -1.4 -1.1
H -1.4 -1.8 1.4
H 0.0 -2.5 0.6
H 0.8 -1.1 2.8
H 1.3 1.4 1.8
H 2.2 0.1 0.8
H -0.6 2.2 -1.3
H -2.3 0.9 -0.6
H -1.8 0.6 1.0

Product (Å), -45.8 kcal/mol from the start
C 1.3 -1.6 -1.1
C 0.5 -0.6 -0.7
C -0.9 -0.7 -0.4
C -1.2 -1.3 1.0
B -0.8 -0.3 2.2
C 2.1 1.4 -0.7
C 1.0 0.8 -0.4
C -0.2 1.5 0.2
S -0.2 1.3 2.0
C -1.4 0.8 -0.5
H 2.4 -1.4 -1.2
H 0.9 -2.6 -1.2
H -1.4 -1.3 -1.1
H -2.3 -1.5 1.1
H -0.7 -2.2 1.1
H -0.9 -0.7 3.4
H 2.3 2.4 -0.5
H 2.9 0.8 -1.2
H -0.2 2.6 -0.0
H -1.5 1.1 -1.5
H -2.4 0.9 0.1

Bond lengths, start to saddle to product (Å; atoms in order): B5-C6 1.57, 1.59, 4.49; C7-C10 1.57, 2.10, 2.37; B5-S9 4.72, 4.11, 1.77; C8-C10 2.59, 1.74, 1.53